Lowest calculated barriers found (electronic energies, gas phase; products apart, ions in contact; closed-shell steps only; from a machine-learned potential)

FC(F)(F)c1ccc(CCCCl)cc1

| product | reaction energy (kcal/mol) | barrier (kcal/mol) |
|---|---|---|
| C=CCc1ccc(C(F)(F)F)cc1.Cl | 19 ± 1 | 61 ± 1 |
| FC(F)(F)[C@H]1C=C[C@]2(C=C1)C[C@@H]2CCl | 38 ± 1 | 86 ± 1 |
| FC(F)(F)C1=C[C@@H]2C(=CC1)CC[C@@H]2Cl | 16 ± 1 | 98 ± 2 |

C=CCC([O-])c1ccc(C#N)cc1

| product | reaction energy (kcal/mol) | barrier (kcal/mol) |
|---|---|---|
| C=CCC(O)c1[c-]cc(C#N)cc1 | 14 ± 1 | 17 ± 1 |
| C=[C-]CC(O)c1ccc(C#N)cc1 | 25 ± 1 | 26 ± 1 |
| C=C[CH-]C(O)c1ccc(C#N)cc1 | 11 ± 1 | 34 ± 1 |
| C=CC[C@@H]1O[C@H]2C=C(C#N)[CH-]C=C21 | 45 ± 1 | 47 ± 1 |
| C=C[O-].C=Cc1ccc(C#N)cc1 | 3 ± 1 | 52 ± 1 |

C=CCC([O-])c1ccc(OC)cc1

| product | reaction energy (kcal/mol) | barrier (kcal/mol) |
|---|---|---|
| COc1ccc(C2C[CH-]CO2)cc1 | 23 ± 1 | 24 ± 1 |
| C=C[CH-]C(O)c1ccc(OC)cc1 | 8 ± 1 | 32 ± 1 |
| C=CC[C-](O)c1ccc(OC)cc1 | 19 ± 1 | 53 ± 1 |

O=C(O)CCCC(Cl)[N+](=O)[O-]

| product | reaction energy (kcal/mol) | barrier (kcal/mol) |
|---|---|---|
| O=NOC(Cl)CCCC(=O)O | -3 ± 1 | 64 ± 1 |
| O=NO[C@@]1(O)CCC[C@H](Cl)O1 | 5 ± 1 | 68 ± 1 |
| O=C1CCCC(Cl)O1.O=NO | 9 ± 1 | 70 ± 1 |
| C=C([O-])O.O=[N+]1OCCC1Cl | 69 ± 2 | 90 ± 2 |
| O=C(O)CCCO/[N+]([O-])=C/Cl | 25 ± 1 | 97 ± 1 |